[1,5] shift of a group, calculated barrier (gas phase, electronic energies; closed-shell steps only; machine-learned potential)

barrier in kcal/mol
N#CCC1C[OH+]1>>OC1CC#[N+]C1  25.9 ± 0.4
C=C(C)/C(CC)=C1/CN1C>>C=C1C(CC)=C(C)CN1C  37.7 ± 2.1
CO/C(C(C)=O)=C1\CC1(O)[SiH3]>>CO/C(C1=C(O)C1)=C(\C)O[SiH3]  39.3 ± 0.8
C/C(C=S)=C(\N)N(C)O>>C/N=C(N)\C(C)=C/SO  49.3 ± 0.7
CCOC1=NN=CC1(N)Cl>>CCOC1(N)N=NC=C1Cl  52.2 ± 0.7
NCCC(=S)OC[N+](=O)[O-]>>NCCC(OCN=O)=S=O  65.6 ± 2.1